Computed reactions, easiest found (electronic energies, gas phase; reactants and products apart; machine-learned potential, ±0.8 kcal/mol)

Start: N[C@H]1N[C@H]2CN12
* N=CC/N=C/N, activation energy 26 kcal/mol; reaction energy -37 kcal/mol
* C1=NC1.N=CN, activation energy 32 kcal/mol; reaction energy +6 kcal/mol

---

Start: O=C1CC=C1Cl.OC(=S)/C=C/S
* OC(=S)[C@H](C=S)[C@@]1(O)CC=C1Cl, activation energy 19 kcal/mol; reaction energy -8 kcal/mol
* O=C1CC[C@]1(Cl)[C@H](C=S)C(O)=S, activation energy 22 kcal/mol; reaction energy -20 kcal/mol
* O=C1C[C@H]([C@H](C=S)C(O)=S)[C@H]1Cl, activation energy 26 kcal/mol; reaction energy -21 kcal/mol
* O=C1C=C[C@]1(Cl)[C@H](CS)C(O)=S, activation energy 38 kcal/mol; reaction energy -20 kcal/mol
* OC(=S)[C@@H]1[C@H]2CC(=C2Cl)O[C@H]1S, activation energy 50 kcal/mol; reaction energy +39 kcal/mol